Calculated relative energies of isomers, kJ/mol (gas phase, no zero-point energy; best shapes found; from a machine-learned potential, ±2 kJ/mol)

isomer,energy
C[C@@]12CCC[C@@H]1S2,0
CC(=S)C1CCC1,107
CC(S)=C1CCC1,111
C=C(S)C1CCC1,117

isomer,energy
C/C(N)=C(\Cl)C#N,0
CC(=N)C=C=NCl,200
CC(N)=C=C=NCl,242
CC(=N)C#CNCl,284

isomer,energy
BC=C=NP1CS1,0
C=P[S+]1[BH2-]C1C#N,8
BC#CNP1CS1,53
BC=C=N/P=C/S,86
BSC/P=N\C#C,116

isomer,energy
CC/N=C/C1(C)CCCO1,0
CCN/C=C(/C)CCC=O,12
C/C=N/C=C(/C)CCCO,25
C=C(/C=N/CC)OCCC,63

isomer,energy
C=C(C)C(C)=N,0
C=C1CC1(C)N,123
C[C@@]12C[C@@]1(C)N2,175

isomer,energy
C=C(F)C(=O)C#CC#N,0
N#CC#CC1=C(F)CO1,117
N#CC=C=C1OC=C1F,146
N#CC1=C=C=C(F)CO1,228